Calculated reactions (electronic energies, gas phase; relative to separate molecules; closed-shell steps only)

From O=N[C@]1(F)C[C@@H]2O[C@@H]2C1
1. O=N[C@@]1(F)C=C[C@@H](O)C1; activation energy 252 ± 3 kJ/mol
From OC1=C(Cl)C2(Cl)CCN2N1
1. O[C-]1[NH+]=NCCC(Cl)=C1Cl; activation energy 107 ± 3 kJ/mol  (ring opening)
2. Cl.OC1=NN2CCC2=C1Cl; activation energy 109 ± 3 kJ/mol  (loss of hydrogen chloride)
3. [O-]C1=C(Cl)C2(Cl)CCN2[NH2+]1; activation energy 212 ± 3 kJ/mol  ([1,3] hydrogen shift)
4. O[C@@H]1N2N3CC[C@]3(Cl)[C@@]12Cl; activation energy 334 ± 3 kJ/mol
From N/C(=C/C#CF)CO
1. N/C(C=C=CF)=C\O; activation energy 158 ± 2 kJ/mol  ([1,5] hydrogen shift)
2. NC1(C=C=CF)CO1; activation energy 181 ± 2 kJ/mol
3. NC1(CC#CF)CO1; activation energy 238 ± 2 kJ/mol
4. N=C(CO)CC#CF; activation energy 281 ± 2 kJ/mol  ([1,3] hydrogen shift)
5. NC12COC(F)=C1C2; activation energy 286 ± 2 kJ/mol
6. N=C(C=C=CF)CO; activation energy 320 ± 2 kJ/mol  ([1,5] hydrogen shift)
From CC(C)B1CCC1(C)C
1. C=C(C)CCBC(C)C; activation energy 104 ± 3 kJ/mol
2. CC(C)BC1CC1(C)C; activation energy 242 ± 3 kJ/mol
From BCC(O)(S)OC
1. OC1(S)CBCO1.[H][H]; activation energy 109 ± 2 kJ/mol  (loss of hydrogen)
2. BCC(=O)OC.S; activation energy 139 ± 2 kJ/mol  (loss of hydrogen sulfide)
3. BCC(=S)OC.O; activation energy 153 ± 2 kJ/mol  (loss of water)
4. C[OH+][BH2-]CC(O)=S; activation energy 157 ± 2 kJ/mol
5. BCC(=O)S.CO; activation energy 170 ± 2 kJ/mol  (loss of methanol)
6. B/C=C(/O)OC.S; activation energy 216 ± 2 kJ/mol  (loss of hydrogen sulfide)
From N=CC(O)S.NNC1CBO1
1. C[C@@H](NN)OBO[C@H](S)C=N; activation energy 160 ± 3 kJ/mol
From CNOC(=C=N)P(N)O
1. C=N.N=CC(=O)P(N)O; activation energy 79 ± 3 kJ/mol
2. CNC(=N)C(=O)P(N)O; activation energy 115 ± 9 kJ/mol  ([1,3] shift of a group)
3. CNO/C(C#N)=P\O.N; activation energy 134 ± 3 kJ/mol  (loss of ammonia)
4. CNO/C(C#N)=P\N.O; activation energy 175 ± 3 kJ/mol  (loss of water)
5. CN=O.NC#CP(N)O; activation energy 190 ± 3 kJ/mol
From C#C/C(=C\O/C=C\C)CC
1. C#C[C@@H](CC)[C@H]1O[C@H]1C=C; activation energy 212 ± 2 kJ/mol